Computed reactions, easiest found (electronic energies, gas phase; products apart; closed-shell steps only; from a machine-learned potential, ±0.7 kcal/mol)

**OB(O)OCc1cccs1**
1. OB1OCC2(CC=CS2)O1; barrier 63 kcal/mol, energy change 10 kcal/mol
2. C=O.O=BO.c1ccsc1; barrier 69 kcal/mol, energy change 70 kcal/mol
3. OB1OC[C@H]2SC=C[C@@H]2O1; barrier 76 kcal/mol, energy change 14 kcal/mol
4. OB(O)O/C=C1/C=CCS1; barrier 96 kcal/mol, energy change 9 kcal/mol
5. C=C=CC(=S)COB(O)O; barrier 111 kcal/mol, energy change 44 kcal/mol